Computed reactant, transition state and product (gas phase, no zero-point energy; from a machine-learned potential, ±0.03 eV)

B[C@@H](C=N)C[C@@H](Cl)N(C)O → B/C=C/N.C=C(Cl)N(C)O

Reactant (Å):
B 0.404 -2.402 1.565
C -0.147 -1.022 1.087
C -0.527 -0.088 2.196
N -1.624 0.539 2.339
C 1.080 -0.444 0.326
C 0.721 0.832 -0.416
Cl 2.269 1.529 -1.090
N -0.291 0.635 -1.398
C -0.667 1.845 -2.112
O 0.181 -0.304 -2.368
H 1.012 -2.478 2.586
H 0.301 -3.360 0.866
H -0.973 -1.107 0.379
H 0.239 0.070 2.958
H -2.255 0.315 1.568
H 1.476 -1.157 -0.397
H 1.880 -0.207 1.028
H 0.349 1.594 0.265
H -1.518 1.620 -2.748
H 0.156 2.224 -2.719
H -0.957 2.594 -1.378
H -0.479 -1.002 -2.334

Transition state (Å), 2.57 eV above it:
B 0.673 -2.264 2.217
C -0.347 -1.247 1.713
C -0.307 0.083 2.113
N -0.944 1.055 1.437
C 0.817 -0.895 -0.176
C 0.561 0.418 -0.597
Cl 1.978 1.515 -0.464
N -0.310 0.597 -1.696
C -0.733 1.974 -1.916
O 0.362 0.186 -2.906
H 1.494 -1.919 3.009
H 0.708 -3.368 1.770
H -1.205 -1.534 1.112
H 0.494 0.410 2.770
H -1.736 0.633 0.947
H 0.252 -1.691 -0.636
H 1.799 -1.142 0.199
H -0.192 1.006 0.430
H -1.478 1.980 -2.705
H 0.108 2.608 -2.200
H -1.174 2.351 -0.995
H -0.191 -0.534 -3.220

Product (Å), at 0.44 eV:
B -0.309 -1.762 3.233
C -1.104 -0.636 2.641
C -0.453 0.336 1.938
N -1.011 1.395 1.318
C 1.243 -1.266 -0.634
C 1.201 -0.094 -1.256
Cl 1.969 1.321 -0.549
N 0.524 0.087 -2.479
C -0.567 1.048 -2.406
O 1.458 0.627 -3.431
H 0.878 -1.780 3.060
H -0.817 -2.637 3.864
H -2.184 -0.553 2.726
H 0.624 0.284 1.834
H -1.989 1.586 1.424
H 0.764 -2.112 -1.103
H 1.722 -1.385 0.323
H -0.434 2.074 0.860
H -1.082 1.046 -3.362
H -0.201 2.054 -2.191
H -1.247 0.726 -1.619
H 1.645 -0.134 -3.988

Changing bonds at start, saddle and product (Å; atoms numbered as listed): C2-C5 1.56, 2.25, 4.08; C6-H18 1.09, 1.40, 3.44; N4-H18 3.05, 1.26, 1.00